Computed reactions and their energies (electronic energies, gas phase; relative to separate molecules; products apart, ions in contact; from a machine-learned potential)

product, reaction energy (kcal/mol)

From CCC1=CC1C=O
CC=C=C/C=C\O	-11.5 ± 0.3
CC/C=C/C=C=O	-28.2 ± 0.3
C/C=C1/[C@H]2[C@@H](O)[C@@H]12	12.4 ± 0.3
CC=C=C/C=C/O	-8.1 ± 0.3
CCC1=CC/1=C/O	19.7 ± 0.3  ([1,3] hydrogen shift)

---

From C=C1CC(Br)P(C)C1
C=PC(Br)CC(=C)C	23.2 ± 0.6
Br.C=C1C=CP(C)C1	14.1 ± 0.6  (loss of hydrogen bromide)
C=C(C)C/C(Br)=P\C	20.6 ± 0.6
CC12CC(Br)P(C1)C2	-2.4 ± 0.6

---

From Fc1ncon1.N=C1CSC1
FC1=NC2NC3(CSC3)N1O2	8.6 ± 0.8  ([4+2] cycloaddition)
FC1(NC2=CSC2)N=CON1	1.9 ± 0.8  (addition)
O/N=C(F)\N=C/N=C1CSC1	10.0 ± 0.8
N=C1CSC1N1OCN=C1F	8.4 ± 0.8  (addition)
N=C1CS[C@H]1[C@@H]1N=C(F)NO1	1.2 ± 0.8  (addition)

---

From C=C(Cl)C(=S)C1CC1
C=C/C=C(\S)C(=C)Cl	-5.6 ± 0.6
C=C(Cl)C(=S)/C=C/C	-7.3 ± 0.6
C/C(Cl)=C1/SC12CC2	14.9 ± 0.6

---

From CC1=C2C(=S)C12.CN(C)C12O[S+]1[C-]2N
C[C@H]1C2=C(SN[C-]3[S+]4OC34N(C)C)[C@H]21	-10.5 ± 1.0  (addition)

---

From CC(N)(N)COCBr
CC1(N)COC[NH2+]1.[Br-]	-3.4 ± 0.6  (loss of bromide)
C=O.CC(=[NH2+])CN.[Br-]	8.1 ± 0.6
CC(=N)COCBr.N	13.2 ± 0.6  (loss of ammonia)
COC(Br)C(C)(N)N	-0.2 ± 0.6
CC(N)([NH3+])[CH-]OCBr	58.2 ± 0.6  ([1,3] hydrogen shift)
C=C(N)COCBr.N	15.7 ± 0.6  (loss of ammonia)
C.N=C(N)COCBr	8.8 ± 0.6  (loss of methane)

---

From CC/C(C=S)=N/S
CCC1=CS[SH]=N1	14.2 ± 0.5  (ring closure (ring of 5))
CC/C(C=S)=[NH+]/[S-]	0.1 ± 2.1  ([1,2] hydrogen shift)

---

From C#CC1(O)NCO1
C#CC(=O)NCO	-30.9 ± 0.5
C#CC(=O)OCN	-23.7 ± 0.5
C#CC(=O)O.C=N	-8.4 ± 0.5  (retro-[2+2] cycloaddition)
C#CC(=N)O.C=O	-0.6 ± 0.5  (retro-[2+2] cycloaddition)
C=C=C(O)NC=O	-30.3 ± 0.5
OC1=C=COCN1	-5.0 ± 0.5  ([1,3] shift of a group)

---

From COC1(C)OC=NC1(C)C
C=C(OC)C(C)(C)/N=C\O	17.7 ± 0.7
C=C(OC)C(C)(C)NC=O	4.0 ± 0.7
COC1(C)O[C]NC1(C)C	27.3 ± 0.7  ([1,2] hydrogen shift)
CC(=O)C(C)(C)N(C)C=O	-10.8 ± 0.7
C.C=C(C)/N=C\OC(C)=O	10.2 ± 0.7  (loss of methane)

---

From CC(C=N)C(N)(O)O
CC(C=N)C(N)=O.O	-3.0 ± 0.6  (loss of water)
CC(C=N)C(=O)O.N	-0.3 ± 0.6  (loss of ammonia)
CC(C=N)C(=N)O.O	10.4 ± 0.6  (loss of water)
C[C@H]1[C@H](N)NC1(O)O	10.0 ± 0.6

---

From CC(=S)[C@H]1CCC[C@@]1(C)N
CC(=N)CCC/C=C(/C)S	11.1 ± 0.7
C=C(S)[C@H]1CCC[C@@]1(C)N	4.9 ± 0.7  ([1,3] hydrogen shift)
C=C1CCCC1C(C)=S.N	17.0 ± 0.7  (loss of ammonia)
C.CC(=S)C1CCCC1=N	13.2 ± 0.7  (loss of methane)
CCCC(C(C)=N)C(C)=S	8.5 ± 0.7

---

From COC=C=C=CN
C#C/C=C/N.C=O	1.7 ± 0.5  (loss of formaldehyde)
COCC#CC=N	-3.8 ± 0.5  ([1,5] hydrogen shift)
CC(=C=CN)C=O	-30.6 ± 0.5  ([1,3] shift of a group)
C[OH+]C=C=C=C[NH-]	62.0 ± 0.5  ([1,6] hydrogen shift)
C[NH2+]C=C=C=C[O-]	23.9 ± 0.5  ([1,6] shift of a group)